Computed reactions, easiest found (gas phase, electronic energies; machine-learned potential, ±0.02 eV)

CN(C)C1=C(O)C1
1. C=C(O)[C]N(C)C; barrier 1.04 eV; energy change -0.41 eV
2. C=C(C=O)N(C)C; barrier 2.47 eV; energy change -1.97 eV
3. CC(=C=O)N(C)C; barrier 2.57 eV; energy change -1.54 eV